N=CN with 6 partners: lowest calculated barriers found (electronic energies, gas phase; reactants and products apart; closed-shell steps only; machine-learned potential)

| partner | products | barrier (kcal/mol) | reaction energy (kcal/mol) |
|---|---|---|---|
| imidazole | N[C@@H]1N[C@H]2C=N[C@@H]1N2 | 41.0 ± 0.6 | +14.6 ± 0.6 |
| dimethylamine | CN(C)C(N)N | 40.1 ± 0.4 | -10.3 ± 0.4 |
| trimethylamine | CN(C)C.N[C]N | 71.4 ± 0.6 | +24.5 ± 0.5 |
| methylenetrimethylphosphorane | CP(C)(C)(C)NC=N | 6.5 ± 0.6 | -14.5 ± 0.6 |
| hydrogen chloride | N.N=CCl | 32.7 ± 0.3 | +7.0 ± 0.3 |
| trimethylphosphine | C.CP(C)NC=N | 84.8 ± 0.5 | -7.5 ± 0.5 |